Lowest calculated barriers found (gas phase, no zero-point energy; reactants and products apart)

Start: C=CN(N=C)C(=C)NC

| product | reaction energy (kJ/mol) | barrier (kJ/mol) |
|---|---|---|
| C#N.C=C(/N=C\C)NC | -70 ± 3 | 187 ± 3 |
| C=N/[N+](=C/C)C(=C)[N-]C | 138 ± 3 | 207 ± 3 |
| C=CN1NCN(C)C1=C | -32 ± 3 | 230 ± 3 |
| C=CN(N=C)/C(C)=N\C | -20 ± 3 | 247 ± 3 |
| C=CN([NH+]=C)C(=C)[N-]C | 267 ± 9 | 295 ± 9 |
| C#CNC.C=C/N=N\C | 219 ± 3 | 370 ± 3 |

---

Start: C[C@@H]1C(=O)[C@H](N=N)C[C@H]1O

| product | reaction energy (kJ/mol) | barrier (kJ/mol) |
|---|---|---|
| C[C@@H]1C(O)=CC[C@H]1O.N#N | -183 ± 3 | 46 ± 3 |

---

Start: C#C/C=C/N.NC1=CC(Cl)N1

| product | reaction energy (kJ/mol) | barrier (kJ/mol) |
|---|---|---|
| N/C=C/C=C/[C@@H]1C(N)=N[C@@H]1Cl | -223 ± 3 | 126 ± 3 |
| NC=C=C=C[C@@]1(N)C[C@@H](Cl)N1 | -78 ± 3 | 183 ± 3 |
| NC1=N[C@@H](Cl)[C@H]1C1=C[C@@H](N)C1 | -162 ± 3 | 252 ± 4 |

---

Start: NCN(CN)C(O)O

| product | reaction energy (kJ/mol) | barrier (kJ/mol) |
|---|---|---|
| NCN(C=O)CN.O | -24 ± 2 | 144 ± 2 |
| NCNCN.O=CO | 14 ± 2 | 153 ± 2 |
| C=N.NCNC(O)O | 88 ± 2 | 241 ± 2 |
| NCN(CN)C(=O)O.[H][H] | -1 ± 2 | 297 ± 2 |

---

Start: CCCOC(C)PC

| product | reaction energy (kJ/mol) | barrier (kJ/mol) |
|---|---|---|
| C/C=P\C.CCCO | 63 ± 2 | 227 ± 2 |
| C/C=P/C.CCCO | 60 ± 2 | 228 ± 2 |
| C=CPC.CCCO | 72 ± 2 | 293 ± 2 |
| C=CC.CPC(C)O | 65 ± 2 | 306 ± 2 |
| C.CCCO/C=P/C | 65 ± 2 | 360 ± 9 |
| CCCC(C)OPC | -77 ± 2 | 458 ± 9 |

---

Start: CC(F)C1=CCN=N1

| product | reaction energy (kJ/mol) | barrier (kJ/mol) |
|---|---|---|
| CC(F)C1=NN=CC1 | -20 ± 2 | 110 ± 2 |
| CC(F)c1cc[nH]n1 | -110 ± 2 | 115 ± 2 |
| C=CC1=CCN=N1.F | 52 ± 2 | 266 ± 2 |